Easiest reactions found, calculated (gas phase, no zero-point energy; products apart)

reaction, barrier, reaction energy (kcal/mol)
CSSC(CC=O)N=S>>CSSC1=NSC(O)C1,30.6 ± 2.1,-31.6 ± 2.1
CSSC(CC=O)N=S>>C=COS/N=C/SSC,38.9 ± 2.1,4.0 ± 2.1
CSSC(CC=O)N=S>>CSSC(CC#[O+])N[S-],40.3 ± 2.2,19.1 ± 2.1
CSSC(CC=O)N=S>>CSSC1C=CON1S,49.0 ± 2.1,21.9 ± 2.1
CSSC(CC=O)N=S>>CSS/C(CC=O)=N\S,58.4 ± 2.1,-19.7 ± 2.1
CC(=N)CCOC=S>>C=CC(C)=N.O=CS,44.8 ± 0.6,13.5 ± 0.6
CC(=N)CCOC=S>>C=CC(C)=N.OC=S,66.3 ± 0.6,14.4 ± 0.6
CC(=N)CCOC=S>>C/C(N)=C\COC=S,68.3 ± 0.6,3.3 ± 0.6
CC(=N)CCOC=S>>CC#N.CCOC=S,99.8 ± 0.6,4.6 ± 0.6
CC(=N)CCOC=S>>C.N#CCCOC=S,105.8 ± 0.6,6.0 ± 0.6
C/C=N/C(=C=O)ON>>CC1N=C(ON)C1=O,22.9 ± 0.6,-13.7 ± 0.6
C/C=N/C(=C=O)ON>>CCN=C=C=O.N=O,64.4 ± 0.6,46.7 ± 0.6